Loss of carbon monoxide, calculated barrier and reaction energy (gas phase, electronic energies; products apart; closed-shell steps only; ±0.5 kcal/mol)

(barrier, reaction energy; kcal/mol)
C[Si](N)(O)C(=O)F → C[Si](N)(O)F.[C-]#[O+]: 12.3, -35.5
CCC(=S)C(=O)[SiH3] → CC[C]S[SiH3].[C-]#[O+]: 44.9, 39.4
[C]1OC[C@H]2[SiH2][C@@H]12 → CC1=C[SiH2]1.[C-]#[O+]: 49.3, -32.2
O=C=NSC=O → O=C=NS.[C-]#[O+]: 54.3, 8.1
NC1=NO[C@H]2C[C@@H]12 → C=CC(=N)N.[C-]#[O+]: 103.3, -37.2